Calculated barriers (gas phase, electronic energies; closed-shell steps only)

Start: CCC1=C[C@@H](Cl)C[C@@H]1C
  CCC1=C(C)CC=C1.Cl   barrier 36.6 ± 0.7 kcal/mol  (loss of hydrogen chloride)
  CC[C@]1(Cl)C=CC[C@@H]1C   barrier 41.5 ± 0.7 kcal/mol  ([1,3] shift of a group)
  CCC1=CC=CC1C.Cl   barrier 43.7 ± 0.7 kcal/mol  (loss of hydrogen chloride)
  C.CCC1=CCC(Cl)=C1   barrier 81.9 ± 0.6 kcal/mol  (loss of methane)

Start: CC1CC/C1=N\O
  CC1CC/C1=[NH+]\[O-]   barrier 57.0 ± 0.5 kcal/mol  ([1,2] hydrogen shift)
  CCC(C)C#[N+][O-]   barrier 65.6 ± 0.5 kcal/mol
  CC(C#N)CCO   barrier 66.4 ± 2.1 kcal/mol
  CC1=C(NO)CC1   barrier 87.2 ± 0.5 kcal/mol  ([1,3] hydrogen shift)

Start: CN(F)CC1CC1
  C=NCC1CC1.F   barrier 46.0 ± 0.5 kcal/mol  (loss of hydrogen fluoride)
  C/N=C/C1CC1.F   barrier 46.5 ± 0.5 kcal/mol  (loss of hydrogen fluoride)
  C/N=C\C1CC1.F   barrier 47.4 ± 0.5 kcal/mol  (loss of hydrogen fluoride)
  CNC(F)C1CC1   barrier 62.2 ± 0.5 kcal/mol
  C=CCCN(C)F   barrier 78.4 ± 0.5 kcal/mol
  CN1CC1CCF   barrier 88.3 ± 2.1 kcal/mol

Start: C=CC(=N)C(Cl)CC
  CCC(Cl)C1=CCN1   barrier 55.1 ± 0.6 kcal/mol  (ring closure (ring of 4))
  C=CC(=N)/C=C/C.Cl   barrier 55.9 ± 0.6 kcal/mol  (loss of hydrogen chloride)
  C=C=C(N)C(Cl)CC   barrier 69.6 ± 0.6 kcal/mol  ([1,3] hydrogen shift)
  CC[C@@H](Cl)C1=N[C@@H]1C   barrier 74.2 ± 2.1 kcal/mol
  C=CC#N.CCCCl   barrier 99.8 ± 0.6 kcal/mol
  C=C.CCC(Cl)C#N   barrier 102.3 ± 0.6 kcal/mol  (loss of ethylene)

Start: C=C(C)C(CF)C/N=C\C
  C=NC(C)C/C(C)=C/CF   barrier 33.1 ± 0.7 kcal/mol  ([3,3] sigmatropic shift)
  C=C(C)[C@@H]1CN[C@H](C)[C@@H]1F   barrier 72.2 ± 2.1 kcal/mol

Start: OCCN(C(F)=S)N1CC1
  C1=NC1.OCC/N=C(\F)S   barrier 43.5 ± 0.7 kcal/mol
  OCC[N+]1=C(F)SCC[N-]1   barrier 44.4 ± 2.1 kcal/mol  ([1,4] shift of a group)
  C=CN(C(F)=S)N1CC1.O   barrier 64.1 ± 0.7 kcal/mol  (loss of water)

Start: CCC(C=O)(CC)SC(C)N
  CCC(CC)SC(C)NC=O   barrier 66.0 ± 0.8 kcal/mol
  C=CSC(C=O)(CC)CC.N   barrier 72.1 ± 0.8 kcal/mol  (loss of ammonia)
  CC.CCC(=C=O)SC(C)N   barrier 79.2 ± 0.8 kcal/mol  (loss of ethane)
  C.CCC(C=O)(CC)SC=N   barrier 83.8 ± 2.1 kcal/mol  (loss of methane)
  CCC(CC)SC(N)CC=O   barrier 87.1 ± 0.8 kcal/mol
  CCC1(CC)[CH-][OH+]CC(N)S1   barrier 87.3 ± 0.8 kcal/mol

Start: C[C@@]1(F)C[C@@H]2[C@H]1N2CF
  CC1(F)[CH-][N+](CF)=CC1   barrier 40.2 ± 2.1 kcal/mol  (ring opening)
  C[C@@]1(F)C[C@@H]1/C=N/CF   barrier 51.6 ± 2.1 kcal/mol
  CC1(F)CC/C1=N/CF   barrier 57.7 ± 2.1 kcal/mol
  C=C1C[C@@H]2[C@H]1N2CF.F   barrier 63.1 ± 0.6 kcal/mol  (loss of hydrogen fluoride)
  CC1=C[C@@H]2[C@H]1N2CF.F   barrier 65.5 ± 0.6 kcal/mol  (loss of hydrogen fluoride)
  C[C@@]1(F)C=C[C@H]1NCF   barrier 74.2 ± 0.6 kcal/mol